Calculated reactions, lowest barriers found (gas phase, electronic energies; relative to the pair in contact; products in contact; from a machine-learned potential)

From C=[NH2+].CC#CCBr

| product | barrier (kJ/mol) | reaction energy (kJ/mol) | kind |
|---|---|---|---|
| C=C=C(C[NH3+])CBr | 51 ± 2 | -104 ± 2 | addition |
| CC(=C=CBr)C[NH3+] | 62 ± 2 | -84 ± 2 | addition |
| C/C=C(/C=[NH2+])CBr | 105 ± 2 | -202 ± 2 | addition |
| C=C=C(CBr)[NH2+]C | 125 ± 2 | -68 ± 2 | addition |
| C=C=C(C)[NH2+]CBr | 126 ± 2 | -46 ± 2 |  |
| CC#CC[NH2+]CBr | 142 ± 2 | -56 ± 2 |  |

From NC(=O)CBr.[C-]#N

| product | barrier (kJ/mol) | reaction energy (kJ/mol) | kind |
|---|---|---|---|
| C#N.N=C([O-])CBr | 54 ± 2 | 46 ± 2 | hydrogen transfer between molecules |
| N#CCC(N)=O.[Br-] | 73 ± 3 | -179 ± 3 | substitution at carbon |
| [Br-].[C-]#[N+]CC(N)=O | 95 ± 2 | -79 ± 3 | substitution at carbon |
| C#N.N/C([O-])=C\Br | 96 ± 2 | 89 ± 2 | hydrogen transfer between molecules |
| N#CC(N)([O-])CBr | 100 ± 2 | 79 ± 2 | addition |
| C=C(N)[O-].N#CBr | 229 ± 9 | 190 ± 9 | halogen transfer |

From CS(=O)(=O)CBr.O=[N+]=O

| product | barrier (kJ/mol) | reaction energy (kJ/mol) | kind |
|---|---|---|---|
| CS(=O)(=O)O[N+](=O)CBr | 228 ± 3 | -46 ± 3 |  |

From CC#CCBr.[C-]#N

| product | barrier (kJ/mol) | reaction energy (kJ/mol) | kind |
|---|---|---|---|
| CC#CCC#N.[Br-] | 31 ± 2 | -179 ± 2 | substitution at carbon |
| C/C(C#N)=[C-]/CBr | 53 ± 2 | -41 ± 2 | addition |
| C/[C-]=C(\C#N)CBr | 64 ± 2 | -35 ± 2 | addition |
| C#N.C=C=C=C.[Br-] | 69 ± 2 | -68 ± 3 | loss of bromide |